Calculated start, saddle point and product (electronic energies, gas phase; from a machine-learned potential, ±3 kJ/mol)

O=[N+]([O-])OC/C=C/CCl → C=CC(CCl)O[N+](=O)[O-] ([3,3] sigmatropic shift)

15
reactant, positions in Å
C -0.3 -0.1 -1.6
C -0.8 0.1 -0.2
C -0.3 -0.6 0.8
C -0.8 -0.5 2.2
O 0.4 1.1 -2.1
N 1.7 1.3 -1.6
O 2.2 0.3 -1.0
O 2.2 2.3 -1.9
Cl -1.5 -2.0 2.8
H -1.1 -0.1 -2.3
H 0.4 -0.9 -1.7
H -1.5 0.9 -0.0
H 0.4 -1.4 0.6
H -1.5 0.3 2.3
H 0.0 -0.3 2.9

15
transition state, 153 kJ/mol above the reactant
C -0.8 -0.6 -1.6
C -1.1 -0.1 -0.4
C -0.1 -0.3 0.6
C -0.3 0.3 2.0
O 0.7 0.8 -2.2
N 1.5 0.6 -1.2
O 2.3 -0.3 -1.3
O 1.2 1.1 -0.1
Cl -1.1 -0.9 3.0
H -1.4 -0.4 -2.5
H -0.0 -1.3 -1.8
H -1.9 0.6 -0.3
H 0.6 -1.0 0.5
H -0.9 1.2 1.9
H 0.7 0.6 2.4

15
product, 4 kJ/mol relative to the reactant
C -1.2 -1.4 -1.1
C -1.1 -0.3 -0.4
C 0.2 0.1 0.3
C -0.1 0.5 1.8
O 1.9 2.1 -1.9
N 1.5 1.0 -1.4
O 1.7 -0.1 -1.7
O 0.8 1.3 -0.2
Cl -0.8 -0.9 2.7
H -2.1 -1.7 -1.7
H -0.4 -2.1 -1.2
H -1.9 0.4 -0.4
H 0.9 -0.7 0.3
H -0.9 1.3 1.8
H 0.8 0.8 2.2

Changing bonds at start, saddle and product (Å; atoms numbered as listed): C1–O5 1.45, 2.08, 4.70; C3–O8 4.71, 2.09, 1.45


CC(C)/C(S)=C(\N)C(C)O → CC(C)[C@H]1S[C@]1(N)[C@H](C)O

25
reactant, positions in Å
C -2.4 0.8 0.9
C -0.9 0.7 1.2
C -0.4 2.1 1.9
C -0.1 0.4 0.0
S 0.4 1.7 -1.0
C 0.2 -0.9 -0.3
N -0.3 -2.0 0.5
C 1.1 -1.4 -1.4
C 2.5 -1.0 -1.4
O 0.6 -1.0 -2.7
H -2.5 1.5 0.1
H -3.0 1.1 1.7
H -2.7 -0.2 0.5
H -0.7 -0.0 2.0
H 0.6 2.1 2.1
H -0.6 2.9 1.2
H -1.0 2.2 2.8
H 0.5 1.0 -2.1
H -0.7 -1.8 1.3
H 0.3 -2.8 0.6
H 1.0 -2.5 -1.4
H 3.0 -1.4 -0.4
H 3.1 -1.4 -2.2
H 2.6 0.1 -1.3
H -0.4 -1.2 -2.8

25
transition state, 191 kJ/mol above the reactant
C -2.7 0.9 0.2
C -1.4 0.4 0.8
C -1.0 1.4 1.9
C -0.3 0.2 -0.2
S 0.4 1.7 -1.0
C 0.7 -0.8 0.0
N 1.0 -1.3 1.2
C 1.2 -1.5 -1.3
C 2.7 -1.1 -1.5
O 0.3 -1.1 -2.2
H -2.5 1.9 -0.4
H -3.5 1.1 0.9
H -3.0 0.2 -0.6
H -1.6 -0.5 1.3
H -0.0 1.1 2.4
H -0.8 2.4 1.5
H -1.7 1.5 2.7
H 0.4 1.3 -2.2
H 0.7 -0.8 2.1
H 1.6 -2.1 1.3
H 1.2 -2.5 -1.0
H 3.3 -1.3 -0.7
H 3.0 -1.6 -2.4
H 2.7 0.0 -1.7
H -0.5 -0.4 -1.3

25
product, -27 kJ/mol relative to the reactant
C -2.9 0.6 0.4
C -1.5 0.3 0.9
C -1.1 1.4 1.9
C -0.6 0.2 -0.3
S 0.7 1.5 -0.6
C 0.8 -0.4 -0.2
N 1.2 -0.8 1.0
C 1.3 -1.2 -1.4
C 2.8 -1.2 -1.5
O 0.7 -0.8 -2.6
H -3.0 1.5 -0.1
H -3.6 0.6 1.2
H -3.3 -0.2 -0.3
H -1.5 -0.6 1.4
H -0.1 1.3 2.3
H -1.2 2.4 1.4
H -1.9 1.4 2.7
H 0.8 0.1 -2.7
H 0.9 -0.3 1.8
H 2.2 -0.8 1.1
H 0.9 -2.2 -1.2
H 3.3 -1.6 -0.6
H 3.1 -1.8 -2.3
H 3.2 -0.2 -1.6
H -1.1 -0.1 -1.2

Bond lengths, start to saddle to product (Å; atoms in order): S5–H18 1.34, 1.34, 2.45; O10–H25 0.96, 1.41, 2.40; C4–H25 3.21, 1.28, 1.08; S5–C6 2.77, 2.69, 1.88; O10–H18 2.08, 2.37, 0.97